Calculated barriers (electronic energies, gas phase; closed-shell steps only; machine-learned potential)

**C[C@@H]1CN=CC[C@H]1CCN**

| product | barrier (kcal/mol) |
|---|---|
| C=CC(CCN)CCN=C | 75.2 ± 0.7 |


**C/C=C(\C)C(=N)/C=C\O**

| product | barrier (kcal/mol) |
|---|---|
| C/C=C(C)/C(N)=C/C=O | 2.7 ± 0.6 |
| CCC1(C)OC=CC1=N | 57.2 ± 0.6 |
| C[C@@H]1OC=CC(=N)[C@H]1C | 68.7 ± 0.6 |
| C=C/C(C)=C(N)\C=C/O | 101.2 ± 0.6 |


**C=C(OC#CO)C(C)O**

| product | barrier (kcal/mol) |
|---|---|
| C#CC(C)O.O=C=CO | 44.7 ± 0.4 |
| C=CC(=C)OC#CO.O | 75.1 ± 0.4 |


**O=C[C@@]12C=NC[C@@H]1OCO2**

| product | barrier (kcal/mol) |
|---|---|
| O=COC1CNC=C1C=O | 62.0 ± 0.7 |
| O=CC1=CN=CC1OCO | 70.5 ± 0.7 |
| O=C[C@@]12C=[NH+][CH-][C@@H]1OCO2 | 74.4 ± 0.7 |
| O=CC1(OCO)C=CN=C1 | 75.7 ± 0.7 |
| [O-]C[C@@]12C=[N+]=C[C@@H]1OCO2 | 82.3 ± 0.7 |
| O=CC1=CCN=C1.O=CO | 85.4 ± 0.7 |